FC(F)(F)CN=C=S with 5 partners: lowest calculated barriers found (gas phase, no zero-point energy; relative to the pair in contact; products in contact; ±0.8 kcal/mol)

- cyanomethanide → N#CC/C([S-])=N\CC(F)(F)F (barrier 1 kcal/mol, reaction energy -34 kcal/mol)
- acetate → CC(=O)O/C([S-])=N\CC(F)(F)F (barrier 7 kcal/mol, reaction energy +1 kcal/mol)
- borohydride → B.FC(F)(F)C/N=C/[S-] (barrier 8 kcal/mol, reaction energy +1 kcal/mol)
- chloride → FC(F)(F)C/N=C(/[S-])Cl (barrier 8 kcal/mol, reaction energy +8 kcal/mol)
- bromide → FC(F)(F)CBr.N#C[S-] (barrier 32 kcal/mol, reaction energy +4 kcal/mol)